Loss of chloromethane, calculated (gas phase, electronic energies; products apart; closed-shell steps only)

(barrier, reaction energy; eV)
NOC(O)(F)NCC(=O)CCl | CCl.NOC1(F)NCC(=O)O1 | 3.31 ± 0.03 | 0.08 ± 0.03
COC(Cl)C(=N)CS | CCl.N=C(C=O)CS | 3.40 ± 0.02 | 0.32 ± 0.02
CC/C(C)=C(/N)C(C)CCl | C=C/C(N)=C(/C)CC.CCl | 3.50 ± 0.09 | 0.99 ± 0.03
C/N=C(/N)CCl | CCl.CN=C=N | 3.88 ± 0.02 | 0.87 ± 0.02
CCC(O)(CF)CCl | CCC(=O)CF.CCl | 4.13 ± 0.02 | 0.63 ± 0.02
CCC(C)(C)CCl | C=C(C)CC.CCl | 4.69 ± 0.02 | 1.08 ± 0.02
CC(C)CC(C)CCl | C=CCC(C)C.CCl | 4.86 ± 0.02 | 1.14 ± 0.02